Isomers, calculated energies in kJ/mol (electronic energies, gas phase; best shapes found; machine-learned potential, ±3 kJ/mol)

CN[C@H]1N=C[C@H]2CCSC=C12  0
CN[C@H]1N=C[C@@H]2C1=CS[C@H]2C  24
C=C[C@@H]1C=N[C@H](NC)/C1=C/S  90
C[C@@H]1[C@@H]2C=N[C@@H](/C2=C/S)N1C  98